Addition: 25 computed examples (gas phase, electronic energies; relative to separate molecules; closed-shell steps only; from a machine-learned potential)

reaction energy, barrier in kcal/mol
O=C(O)CC(=O)F.Oc1ccccc1 | O=C(O)C[C@H](F)O[C@H]1C=CC=CC1=O | 28 ± 1 | 68 ± 1
C=CC(C)F.N#C[Si](O)(F)Cl | C[C@H](F)[C@H](C)O[Si@@](F)(Cl)C#N | -19 ± 1 | 41 ± 1
Cl.O=C(F)Cc1ccc(Cl)cc1 | O=C(F)CC1(Cl)C=CC(Cl)=CC1 | 16 ± 1 | 52 ± 1
N#CN(S)C#N.O=NC1(Cl)CC1 | N#CN(C#N)S[NH+]([O-])C1(Cl)CC1 | -6 ± 1 | 12 ± 2
C=CC=C.O=C(F)CC(F)(F)F | C/C=C\CC(C(=O)F)C(F)(F)F | -22 ± 1 | 50 ± 1
Br.CC(=O)F | CC(O)(F)Br | 0 ± 1 | 30 ± 1
CC(=O)CCC(=O)F.c1c[nH]cn1 | CC(O)(CCC(=O)F)n1ccnc1 | -7 ± 1 | 53 ± 1
C=P.O=C(O)CC(=O)F | CPOC(=O)CC(=O)F | -33 ± 1 | 13 ± 1
CC(C)CC(=O)F.CCO | CC(C)CC(O)(F)CCO | -4 ± 1 | 85 ± 1
N.Nc1ccc(CC(=O)F)cc1 | N[C@H]1C=CC(CC(=O)F)=C[C@@H]1N | 23 ± 1 | 76 ± 1
CC(=O)NCC(=O)F.[SiH4] | CC(NCC(=O)F)O[SiH3] | -22 ± 1 | 37 ± 1
Br.O=C(F)Cc1ccc(C(F)(F)F)cc1 | O=C(F)CC1(Br)C=CC(C(F)(F)F)=CC1 | 13 ± 1 | 46 ± 1
C=C(CN)CS.C=CN1NN1OC | C=C(CS)CNC(C)N1NN1OC | -24 ± 1 | 54 ± 1
CS.O=C(O)CC(=O)F | CSC(O)(F)CC(=O)O | -5 ± 1 | 38 ± 1
Cl.O=C(F)Cc1ccc(Cl)cc1 | O=C(F)CC1=CCC(Cl)(Cl)C=C1 | 18 ± 1 | 54 ± 1
C=P.O=CCC(=O)F | CPO/C(F)=C\C=O | -18 ± 1 | 24 ± 1
CC(=O)O.N#CCC(=O)F | C=C(O)OC(=N)CC(=O)F | 16 ± 1 | 44 ± 1
CCCC(=O)F.Oc1ccccc1 | CCCC(O)(F)Oc1ccccc1 | -3 ± 1 | 39 ± 1
ClC=C=C=CBr.N=C(Cl)C=O | N=C(Cl)C(O)/C(C#CCl)=C\Br | -24 ± 1 | 32 ± 1
CC(C)CC(=O)F.CCO | CCOC(O)(F)CC(C)C | -7 ± 1 | 36 ± 1
C=CO.CC(=O)F | CC(O)(F)CC=O | -16 ± 1 | 21 ± 1
C=CC=C.O=C(F)Cc1ccncc1 | C=CCCC1C=NC=C/C1=C/C(=O)F | 3 ± 1 | 42 ± 1
C=C(C=S)CO.FC1CN1Cl | C/C(=C\S[C@H]1[C@@H](F)N1Cl)CO | -17 ± 1 | 51 ± 1
C#N.O=C(F)Cc1ccc(Cl)cc1 | N#CC1C=C(CC(=O)F)CC=C1Cl | 6 ± 1 | 58 ± 1
CC1=C(CCl)S1.CC1=C(P)C1=O | CC1=[S+][C@]1(CCl)[C@]1(P)C(C)=C1[O-] | 1 ± 1 | 11 ± 1